[3+2] cycloaddition, calculated reaction energy and barrier (electronic energies, gas phase; relative to separate molecules)

(reaction energy, barrier; kcal/mol)
C#[N+][O-].S=C=S → S=c1oncs1: -27.1 ± 0.4, 20.5 ± 0.4
S=C=S.[N-]=[N+]=N → S=c1nn[nH]s1: +5.0 ± 0.5, 38.4 ± 0.4
CN=[N+]=[N-].S=C=S → Cn1nnc(=S)s1: -1.0 ± 0.5, 34.3 ± 0.5
C#[N+][O-].S=C=S → S=c1cnos1: -15.3 ± 0.5, 23.4 ± 0.5
C=[N+]=[N-].S=C=S → S=C1CN=NS1: -8.8 ± 0.4, 15.5 ± 0.4
C=CNNC=C.C=NC=C=NS → C=CNNC1C/C(=N\S)C=[N+]1[CH2-]: -34.0 ± 0.8, 12.6 ± 0.8